Computed reactions and their energies (gas phase, no zero-point energy; products apart; machine-learned potential, ±1.8 kJ/mol)

reactant: C1N[O:3][CH:2]([SH:1])[SiH2]1
product: C(N[OH:3])[SiH2][CH:2]=[S:1]
bonds: broken S1-H4, C2-O3; formed O3-H4
reaction energy: +36 kJ/mol

reactant: S[CH:1]1[O:2][NH:3]C[SiH2:4]1
product: C1[NH:3][SiH2:4]1.S[CH:1]=[O:2]
bonds: broken C1-Si4, O2-N3; formed N3-Si4
reaction energy: -44 kJ/mol

reactant: C1NO[CH:2]([SH:1])[SiH2:3]1
product: C1NO[CH:2]=[SiH:3]1.[SH2:1]
bonds: broken S1-C2, Si3-H4; formed S1-H4
reaction energy: +195 kJ/mol